Easiest reactions found, calculated (gas phase, electronic energies; relative to separate molecules; products apart, ions in contact; closed-shell steps only; from a machine-learned potential)

C=C=C(C)C(CC)PON

| product | barrier (kJ/mol) | reaction energy (kJ/mol) |
|---|---|---|
| C=C[C@]1(C)[C@@H](CC)P1ON | 156 ± 3 | -74 ± 3 |
| C/C=C/PON.CC#CC | 226 ± 3 | 78 ± 3 |

* * *

CCC1NOCN(CC)C1=N

| product | barrier (kJ/mol) | reaction energy (kJ/mol) |
|---|---|---|
| CCC(N)C(=N)N(C=O)CC | 250 ± 9 | -189 ± 3 |
| C=[N+](CC)C(=N)C(CC)N[O-] | 266 ± 9 | 220 ± 9 |
| CCC1=C(N)N(CC)CON1 | 281 ± 3 | 34 ± 3 |
| CCNCONC(C#N)CC | 282 ± 3 | 29 ± 3 |
| C=O.CCNC(=N)C(=N)CC | 332 ± 3 | -65 ± 3 |
| CCCNOCN(C#N)CC | 439 ± 3 | 47 ± 3 |

* * *

NC(Br)=C=C1CC1

| product | barrier (kJ/mol) | reaction energy (kJ/mol) |
|---|---|---|
| Br.N=C=C=C1CC1 | 131 ± 3 | 90 ± 3 |
| NC#CC1(Br)CC1 | 148 ± 2 | -32 ± 2 |
| Br.NC#CC1=CC1 | 177 ± 2 | 135 ± 2 |
| N=C(Br)C=C1CC1 | 200 ± 2 | -100 ± 2 |
| CCC#CC(=N)Br | 207 ± 2 | -106 ± 2 |

* * *

CNC/N=C/O

| product | barrier (kJ/mol) | reaction energy (kJ/mol) |
|---|---|---|
| CNCNC=O | 147 ± 2 | -53 ± 2 |
| C=N.C=NCO | 224 ± 2 | 136 ± 2 |
| C=NC(O)NC | 241 ± 2 | 33 ± 2 |
| C=NC.N=CO | 285 ± 2 | 66 ± 2 |

* * *

C[C@H](N)[C@H](C)C=C=C(Cl)CBr

| product | barrier (kJ/mol) | reaction energy (kJ/mol) |
|---|---|---|
| C/C=C/C=C(\Cl)CBr.CC=N | 181 ± 3 | 3 ± 3 |
| Br.C=C(Cl)C#C[C@@H](C)[C@H](C)N | 192 ± 3 | 71 ± 3 |
| C/C=C/C=C(/Cl)CBr.C=CN | 213 ± 3 | 21 ± 3 |

* * *

O=C(CF)/C(O)=C/Cl

| product | barrier (kJ/mol) | reaction energy (kJ/mol) |
|---|---|---|
| O=C1[C@H](Cl)[C@@]1(O)CF | 167 ± 2 | 146 ± 2 |
| OC1=C(CF)OC1Cl | 233 ± 2 | 139 ± 2 |
| OC(=C\Cl)/C(O)=C\F | 290 ± 2 | 63 ± 2 |
| O=C(CF)C(=O)CCl | 326 ± 2 | -1 ± 2 |
| C=C(O)C(=O)C(F)Cl | 334 ± 9 | -1 ± 2 |
| O=C1[C@H](F)[C@@H](Cl)[C@@H]1O | 356 ± 2 | 48 ± 2 |
| O=C=CCl.O=CCF | 457 ± 2 | 140 ± 2 |

* * *

CC[Si](C)(C)OC1CCSC1

| product | barrier (kJ/mol) | reaction energy (kJ/mol) |
|---|---|---|
| C1=CSCC1.CC[Si](C)(C)O | 285 ± 3 | 57 ± 3 |
| C1=CCSC1.CC[Si](C)(C)O | 290 ± 3 | 59 ± 3 |
| C.C/C=[Si](/C)OC1CCSC1 | 391 ± 3 | 221 ± 3 |

* * *

CCC1(N)CCCC1

| product | barrier (kJ/mol) | reaction energy (kJ/mol) |
|---|---|---|
| CC=C1CCCC1.N | 322 ± 2 | 61 ± 2 |
| CCC1([NH3+])[CH-]CCC1 | 362 ± 2 | 343 ± 2 |
| CCCCC(=N)CC | 399 ± 2 | 35 ± 2 |
| CC.N=C1CCCC1 | 419 ± 2 | 63 ± 2 |
| C/C=C(/N)CCCC | 429 ± 9 | 51 ± 2 |
| CC[C@H]1CCC[C@H]1N | 467 ± 2 | 6 ± 2 |
| CC1(CN)CCCC1 | 500 ± 3 | 10 ± 2 |

* * *

CC1CCC(C=S)=N1

| product | barrier (kJ/mol) | reaction energy (kJ/mol) |
|---|---|---|
| CC1=N/C(=C/S)CC1 | 272 ± 2 | -14 ± 2 |
| CC1CCC(=C=S)N1 | 283 ± 9 | 67 ± 2 |

* * *

ClCOBr.O/C=C(\O)CF

| product | barrier (kJ/mol) | reaction energy (kJ/mol) |
|---|---|---|
| OC(OCCl)C(=[OH+])CF.[Br-] | 112 ± 9 | 72 ± 9 |
| O[C@H](OCCl)[C@@](O)(Br)CF | 114 ± 9 | -227 ± 3 |

* * *

CC(=C=O)C1C=C1O

| product | barrier (kJ/mol) | reaction energy (kJ/mol) |
|---|---|---|
| CC1=CC=C(O)C1=O | 104 ± 1 | -247 ± 1 |
| C/C=C/C=C=O.[C-]#[O+] | 192 ± 1 | -186 ± 1 |
| CC(=C=O)CC=C=O | 243 ± 1 | -168 ± 1 |

* * *

N#Cc1ccc(C[OH+]CO)cc1

| product | barrier (kJ/mol) | reaction energy (kJ/mol) |
|---|---|---|
| C=O.N#Cc1ccc(C[OH2+])cc1 | 84 ± 4 | -2 ± 4 |
| C=[O+]Cc1ccc(C#N)cc1.O | 111 ± 4 | 13 ± 4 |